Computed reactions, easiest found (electronic energies, gas phase; reactants and products apart; from a machine-learned potential)

{
  "reactant": "O=C=C=C=NCC=O",
  "reactions_kcal_mol": [
    {
      "product": "O=C=C=C1N=CCO1",
      "barrier": 46.3,
      "reaction_energy": -3.7,
      "error": 0.6
    },
    {
      "product": "C=COC(=C=O)C#N",
      "barrier": 49.8,
      "reaction_energy": 7.0,
      "error": 0.6,
      "type": "[3,3] sigmatropic shift"
    },
    {
      "product": "O=C=C=C1NC=CO1",
      "barrier": 60.4,
      "reaction_energy": -10.9,
      "error": 0.7
    },
    {
      "product": "C=C=O.N#CC=C=O",
      "barrier": 65.4,
      "reaction_energy": -1.1,
      "error": 0.6,
      "type": "loss of ketene"
    },
    {
      "product": "O=C=C=C=N/C=C/O",
      "barrier": 66.7,
      "reaction_energy": 5.4,
      "error": 0.6,
      "type": "[1,3] hydrogen shift"
    },
    {
      "product": "O=CC#C/N=C/C=O",
      "barrier": 76.5,
      "reaction_energy": 18.9,
      "error": 0.6,
      "type": "[1,5] hydrogen shift"
    }
  ]
}


{
  "reactant": "CC(C)=C(C(=O)F)C1CC1",
  "reactions_kcal_mol": [
    {
      "product": "C=C(C)/C(=C(\\O)F)C1CC1",
      "barrier": 42.6,
      "reaction_energy": 22.9,
      "error": 0.7,
      "type": "[1,5] hydrogen shift"
    },
    {
      "product": "C=C/C=C(/C(=O)F)C(C)C",
      "barrier": 57.3,
      "reaction_energy": -8.5,
      "error": 2.1
    }
  ]
}


{
  "reactant": "CC(C)(C)OC(C)(O)S",
  "reactions_kcal_mol": [
    {
      "product": "CC(=O)OC(C)(C)C.S",
      "barrier": 26.0,
      "reaction_energy": -10.4,
      "error": 0.7,
      "type": "loss of hydrogen sulfide"
    },
    {
      "product": "CC(C)(C)O.CC(O)=S",
      "barrier": 33.8,
      "reaction_energy": -0.4,
      "error": 0.6
    },
    {
      "product": "CC(=O)S.CC(C)(C)O",
      "barrier": 38.0,
      "reaction_energy": -2.3,
      "error": 0.6
    },
    {
      "product": "CC(=S)OC(C)(C)C.O",
      "barrier": 39.7,
      "reaction_energy": 0.5,
      "error": 0.6,
      "type": "loss of water"
    },
    {
      "product": "C=C(C)C.CC(O)(O)S",
      "barrier": 58.2,
      "reaction_energy": 12.8,
      "error": 0.6
    }
  ]
}


{
  "reactant": "C#CN(OC)C(C)(C)C",
  "reactions_kcal_mol": [
    {
      "product": "C=C=NC(C)(C)C.C=O",
      "barrier": 26.3,
      "reaction_energy": -38.1,
      "error": 0.7,
      "type": "loss of formaldehyde"
    },
    {
      "product": "C=C(C)C.C=C=NOC",
      "barrier": 48.5,
      "reaction_energy": 6.6,
      "error": 0.7
    }
  ]
}


{
  "reactant": "C=CN(C)C(F)CO",
  "reactions_kcal_mol": [
    {
      "product": "C=CN(C)/C=C/O.F",
      "barrier": 46.4,
      "reaction_energy": 17.2,
      "error": 0.6,
      "type": "loss of hydrogen fluoride"
    },
    {
      "product": "C/C=[N+](C)\\C=C/[O-].F",
      "barrier": 60.9,
      "reaction_energy": 17.8,
      "error": 0.6,
      "type": "loss of hydrogen fluoride"
    },
    {
      "product": "CC(F)N(C)/C=C\\O",
      "barrier": 65.7,
      "reaction_energy": -4.4,
      "error": 0.6
    },
    {
      "product": "C/C=N\\C.O/C=C\\F",
      "barrier": 71.6,
      "reaction_energy": 23.5,
      "error": 0.6
    },
    {
      "product": "C=CN(C)C(=C)F.O",
      "barrier": 79.7,
      "reaction_energy": 11.2,
      "error": 0.6,
      "type": "loss of water"
    },
    {
      "product": "CN1CCOCC1F",
      "barrier": 80.1,
      "reaction_energy": -6.2,
      "error": 0.6
    },
    {
      "product": "C=CNC.O/C=C/F",
      "barrier": 83.1,
      "reaction_energy": 28.7,
      "error": 0.6
    },
    {
      "product": "CN1[C@@H](F)CC[C@H]1O",
      "barrier": 98.6,
      "reaction_energy": -21.1,
      "error": 0.6
    },
    {
      "product": "C=CN(C)CF.C=O",
      "barrier": 106.8,
      "reaction_energy": 20.4,
      "error": 0.6,
      "type": "loss of formaldehyde"
    }
  ]
}


{
  "reactant": "CC(P)P(C)O",
  "reactions_kcal_mol": [
    {
      "product": "CC(P)[PH](C)=O",
      "barrier": 40.0,
      "reaction_energy": -8.7,
      "error": 0.4
    },
    {
      "product": "C=PC(C)P.O",
      "barrier": 65.8,
      "reaction_energy": 36.8,
      "error": 0.4,
      "type": "loss of water"
    },
    {
      "product": "CCP.CP=O",
      "barrier": 69.7,
      "reaction_energy": 22.4,
      "error": 0.4
    },
    {
      "product": "C.CC(P)P=O",
      "barrier": 70.9,
      "reaction_energy": 15.9,
      "error": 0.4,
      "type": "loss of methane"
    },
    {
      "product": "C.CP(O)C=P",
      "barrier": 86.4,
      "reaction_energy": 19.0,
      "error": 2.0,
      "type": "loss of methane"
    }
  ]
}


{
  "reactant": "C=CC(=C)C#N.CCNCCS",
  "reactions_kcal_mol": [
    {
      "product": "C=CC(C#N)CSCCNCC",
      "barrier": 54.5,
      "reaction_energy": -14.7,
      "error": 0.8,
      "type": "addition"
    },
    {
      "product": "C=C(C#N)CCSCCNCC",
      "barrier": 56.1,
      "reaction_energy": -17.2,
      "error": 0.8,
      "type": "addition"
    },
    {
      "product": "C=CC(=C=N)CCCNCCS",
      "barrier": 90.5,
      "reaction_energy": 4.3,
      "error": 0.8,
      "type": "addition"
    }
  ]
}


{
  "reactant": "CS/C(=C/CO)N=O",
  "reactions_kcal_mol": [
    {
      "product": "CSC(/C=C/O)=N/O",
      "barrier": 17.9,
      "reaction_energy": -27.1,
      "error": 0.6,
      "type": "[1,5] hydrogen shift"
    },
    {
      "product": "CS/C(=N/O)C1CO1",
      "barrier": 27.4,
      "reaction_energy": -8.8,
      "error": 0.6
    },
    {
      "product": "CSC1=NOC1CO",
      "barrier": 29.2,
      "reaction_energy": -11.0,
      "error": 0.6,
      "type": "ring closure (ring of 4)"
    },
    {
      "product": "CSC1=CCON1O",
      "barrier": 50.2,
      "reaction_energy": 9.7,
      "error": 0.6
    },
    {
      "product": "CS/C=C/CON=O",
      "barrier": 60.9,
      "reaction_energy": 2.6,
      "error": 0.7
    },
    {
      "product": "CS[C@H](N=O)[C@H]1CO1",
      "barrier": 65.2,
      "reaction_energy": 9.8,
      "error": 0.6
    }
  ]
}